Lowest calculated barriers found (gas phase, no zero-point energy; products apart; ±0.03 eV)

reaction, reaction energy, barrier (eV)
N/C=C\C=N\C(Cl)Br>>N=C/C=C\NC(Cl)Br  0.13  0.44
C=C(N)C(O)(/C=C/F)OC>>C/C(N)=C(O)\C=C\F.C=O  0.50  2.16
C=C(N)C(O)(/C=C/F)OC>>CO[C@]1(/C=C/F)O[C@@]1(C)N  0.33  2.20
C=C(N)C(O)(/C=C/F)OC>>C=C(N)/C(O)=C\CF.C=O  0.62  2.40
C=C(N)C(O)(/C=C/F)OC>>CO[C@]1(O)C[C@@H](F)CC1=N  -0.94  2.93
C=C(N)C(O)(/C=C/F)OC>>COC(O)(/C=C/F)C(C)=N  -0.22  3.08
C=C(N)C(O)(/C=C/F)OC>>C#CC(O)(OC)C(=C)N.F  1.24  3.52